[1,4] hydrogen shift: 12 computed examples (gas phase, no zero-point energy; closed-shell steps only)

(barrier, reaction energy; kcal/mol)
CC(=O)NC(Cl)C[S-] → C/C([O-])=N/C(Cl)CS: 12.0 ± 0.6, 9.3 ± 0.6
COC1=C=NC=C1 → C=[O+][c-]1ccnc1: 15.5 ± 2.1, -28.4 ± 2.1
CS(=O)c1ccc(C#N)[nH]1 → C[S+](O)c1cc[c-](C#N)n1: 20.6 ± 0.7, 18.9 ± 0.7
CS(=O)c1ccc(N)[nH]1 → C[S+](O)c1ccc(N)[n-]1: 22.4 ± 0.6, 16.5 ± 0.7
C/[O+]=C(\O)Cc1ccc(Cl)cc1 → COC(=O)CC1C=C[C+](Cl)C=C1: 22.9 ± 0.8, 21.3 ± 0.9
CS(=O)c1ccc(CC(=O)O)[nH]1 → C[S+](O)[c-]1ccc(CC(=O)O)n1: 23.9 ± 0.8, 21.7 ± 0.8
NOC(N)=C=C(F)[SiH3] → [NH-]OC(=[NH2+])/C=C(/F)[SiH3]: 24.6 ± 0.6, 0.9 ± 0.6
O=[N+]([O-])c1ccc(Br)[nH]1 → [O-]/[N+](O)=C1\C=CC(Br)=N1: 24.9 ± 0.6, 13.9 ± 0.6
COC(F)=C=NCBr → C=[O+][C-](F)/C=N\CBr: 40.9 ± 0.6, 23.5 ± 2.1
Cc1ccc(B(O)O)[nH]1 → CC1=CCC(B([O-])O)=[NH+]1: 59.3 ± 0.6, 40.9 ± 0.6
NC(=O)c1ccc[nH]1 → N=C([O-])C1=[NH+]C=CC1: 67.3 ± 0.6, 49.0 ± 0.6
C=CC(=C)N(C)CC → C=C[C-](C)[N+](=C)CC: 73.9 ± 2.1, 20.6 ± 0.6